Computed reactant, transition state and product (gas phase, no zero-point energy; ±3 kJ/mol)

S=C1C[C@H](S)[C@H](Cl)O1 → O=CC(S)CC(=S)Cl

Reactant (Å):
S -3.1 0.4 -1.0
C -1.6 0.1 -0.5
C -0.4 1.0 -0.2
C 0.4 0.2 0.7
S 2.1 0.7 0.9
C 0.2 -1.2 0.2
Cl 1.1 -1.6 -1.3
O -1.2 -1.2 -0.2
H 0.1 1.2 -1.2
H -0.8 2.0 0.2
H 0.0 0.2 1.7
H 2.5 0.6 -0.4
H 0.3 -2.0 0.9

Transition state (Å), 203 kJ/mol above it:
S -2.6 0.1 -1.8
C -1.4 0.2 -0.9
C -0.5 1.1 -0.1
C 0.4 0.2 0.8
S 2.2 0.5 0.7
C -0.0 -1.2 0.6
Cl 0.6 -1.0 -1.8
O -1.2 -1.3 0.3
H 0.1 1.7 -0.8
H -1.1 1.8 0.5
H 0.2 0.4 1.9
H 2.3 0.0 -0.5
H 0.6 -2.0 0.9

Product (Å), at 63 kJ/mol:
S -2.4 0.5 -2.0
C -1.0 0.3 -1.4
C -0.5 1.0 -0.2
C 0.4 0.2 0.8
S 2.2 0.2 0.5
C -0.1 -1.2 1.0
Cl 0.3 -0.6 -2.3
O -1.1 -1.7 0.5
H 0.1 1.9 -0.5
H -1.4 1.3 0.4
H 0.3 0.7 1.8
H 2.2 -0.4 -0.6
H 0.6 -1.8 1.7

Changing bonds at start, saddle and product (Å; atoms numbered as listed): C2–O8 1.36, 1.96, 2.81; C6–Cl7 1.79, 2.48, 3.38; C2–Cl7 3.31, 2.53, 1.75


CC/C=C(\[SiH3])C(C)C=N → CC/C=C1\[SiH2]NCC1C

Reactant (Å):
C 2.6 -0.9 1.8
C 1.2 -0.3 2.0
C 0.4 -0.6 0.7
C -0.0 0.3 -0.2
Si 0.5 2.1 -0.0
C -0.8 -0.1 -1.4
C -1.2 -1.6 -1.5
C -2.1 0.7 -1.4
N -2.4 1.6 -0.6
H 3.1 -0.5 1.0
H 3.2 -0.8 2.7
H 2.6 -2.0 1.6
H 0.7 -0.8 2.8
H 1.3 0.7 2.1
H 0.1 -1.7 0.6
H -0.2 2.8 1.1
H 0.1 2.8 -1.3
H 1.9 2.2 0.2
H -0.3 0.2 -2.3
H -1.8 -1.8 -2.4
H -1.8 -1.9 -0.6
H -0.3 -2.2 -1.5
H -2.8 0.4 -2.3
H -3.3 2.0 -0.8

Transition state (Å), 237 kJ/mol above it:
C 2.9 -1.0 1.7
C 1.5 -0.5 1.8
C 0.7 -0.8 0.6
C 0.0 0.1 -0.1
Si -0.2 1.9 0.1
C -0.8 -0.2 -1.4
C -1.7 -1.4 -1.3
C -1.6 1.1 -1.5
N -2.2 1.4 -0.3
H 3.4 -0.6 0.9
H 3.5 -0.8 2.6
H 2.9 -2.1 1.6
H 1.0 -0.9 2.7
H 1.5 0.6 2.0
H 0.6 -1.9 0.4
H -0.7 2.8 1.1
H -0.4 2.0 -1.6
H 1.1 2.6 -0.2
H -0.1 -0.2 -2.2
H -2.3 -1.5 -2.2
H -2.4 -1.4 -0.4
H -1.1 -2.3 -1.2
H -2.1 1.4 -2.4
H -2.8 2.2 -0.3

Product (Å), at -130 kJ/mol:
C 3.3 -0.4 1.1
C 1.9 -0.5 1.6
C 0.9 -0.9 0.4
C -0.1 -0.1 0.0
Si -0.6 1.6 0.6
C -1.0 -0.4 -1.1
C -2.2 -1.2 -0.6
C -1.5 0.9 -1.8
N -1.7 1.8 -0.7
H 3.4 0.3 0.3
H 4.0 -0.2 1.9
H 3.6 -1.4 0.7
H 1.8 -1.3 2.3
H 1.6 0.4 2.0
H 1.1 -1.8 -0.1
H -1.2 1.7 1.9
H -0.7 1.2 -2.5
H 0.6 2.6 0.7
H -0.5 -1.1 -1.8
H -2.9 -1.5 -1.4
H -2.8 -0.6 0.1
H -1.9 -2.1 -0.1
H -2.4 0.7 -2.3
H -2.1 2.7 -0.9

Changing bonds at start, saddle and product (Å; atoms numbered as listed): Si5–H17 1.48, 1.67, 3.13; Si5–N9 2.97, 2.05, 1.71; C8–H17 3.11, 1.53, 1.10